Computed barriers for different R in [R]c1ccc(F)o1 (gas phase, no zero-point energy; closed-shell steps only; lowest routes found; ±0.6 kcal/mol)

R = hydroxy: Oc1ccc(F)o1 → O=C(F)C=C=CO

barrier relative to R = H, reaction energy (kcal/mol)
dimethylphosphoryl: -4, +9
hydroxy: -1, +11
vinyl: 0, +11
H: 0, +8
4-pyridyl: +1, +11
(R = H: 73 kcal/mol)